Isomers by computed energy, kcal/mol (gas phase, no zero-point energy; best shapes found; from a machine-learned potential, ±0.6 kcal/mol)

| isomer | energy |
|---|---|
| C=C(C)C(=C)C(=C)CF | 0.0 |
| C=C(C)C1=C(CF)CC1 | 2.6 |
| C=C1CC/C1=C(/C)CF | 4.0 |
| CC1=C2CCC2(CF)C1 | 32.7 |